Isomers, calculated energies in kcal/mol (gas phase, no zero-point energy; best shapes found; ±0.4 kcal/mol)

| isomer | energy |
|---|---|
| C=C1C=CCCC1(C)O | 0.0 |
| C=C1C[C@@H]2CC[C@@]1(C)O2 | 1.3 |
| C=C1CC=CCC1(C)O | 4.6 |
| C=C1CCC(O)CC1=C | 5.8 |
| C=C1CC(CC)OC1=C | 11.1 |
| C=CCC1CCC(=C)O1 | 14.6 |
| C[C@@]12C[C@@H]3[C@@H](C[C@@]31C)O2 | 32.7 |
| C=C1CC1(C)CCC=O | 35.2 |